Computed reactions, easiest found (gas phase, electronic energies; reactants and products apart; closed-shell steps only; machine-learned potential)

**C=C(CO)N=N.C=C(O)SCF**

| product | reaction energy (eV) | barrier (eV) | kind |
|---|---|---|---|
| C=C(CO)N(N)CC(=O)SCF | -1.35 ± 0.04 | 0.99 ± 0.04 | addition |
| OCC1=NNCC(O)(SCF)C1 | -2.08 ± 0.04 | 1.39 ± 0.04 | [4+2] cycloaddition |

**C=C1CC/C1=C/C**

| product | reaction energy (eV) | barrier (eV) | kind |
|---|---|---|---|
| C=CC1=C(C)CC1 | -0.14 ± 0.01 | 1.70 ± 0.01 | [1,5] hydrogen shift |
| CC1CC2=C1CC2 | 1.75 ± 0.01 | 3.12 ± 0.01 | ring closure (ring of 4) |
| C=C.C=C=C=CC | 1.82 ± 0.01 | 3.30 ± 0.01 | retro-[2+2] cycloaddition |
| C=C[C@@]12CC[C@@H]1C2 | 0.40 ± 0.01 | 3.58 ± 0.09 |  |

**CC1=NC(OCO)CC1=O**

| product | reaction energy (eV) | barrier (eV) | kind |
|---|---|---|---|
| C=O.CC(=N)C(=O)CC=O | 1.20 ± 0.03 | 1.61 ± 0.03 | loss of formaldehyde |
| CC1N=CCC1=O.O=CO | -0.08 ± 0.03 | 2.13 ± 0.03 | loss of formic acid |
| C=O.CC1=NC(O)CC1=O | 0.72 ± 0.03 | 2.17 ± 0.03 | loss of formaldehyde |
| C=C1NC(OCO)CC1=O | 0.27 ± 0.03 | 3.36 ± 0.03 | [1,3] hydrogen shift |
| C/C=N/C1CC(=O)OCO1 | -0.04 ± 0.03 | 3.51 ± 0.03 |  |
| CC1=NC(C)OCOC1=O | 0.01 ± 0.03 | 3.59 ± 0.03 |  |
| C/C=N/C(C=C=O)OCO | 1.35 ± 0.03 | 3.82 ± 0.03 |  |

**BN=C(N)/C(=C\C)NN**

| product | reaction energy (eV) | barrier (eV) | kind |
|---|---|---|---|
| CC1BNC(N)=C1NN | -0.72 ± 0.03 | 1.76 ± 0.03 |  |

**CN(CF)NC(C)(N)O**

| product | reaction energy (eV) | barrier (eV) | kind |
|---|---|---|---|
| C/C(N)=N/N(C)CF.O | 0.07 ± 0.03 | 1.67 ± 0.03 | loss of water |
| C/C(N)=N\N(C)CF.O | 0.23 ± 0.03 | 1.83 ± 0.03 | loss of water |
| C/C(O)=N/N(C)CF.N | 0.12 ± 0.03 | 2.22 ± 0.03 | loss of ammonia |
| CC(=N)NN(C)CF.O | 0.25 ± 0.03 | 2.33 ± 0.03 | loss of water |
| C=NCF.CC(N)(N)O | -0.21 ± 0.03 | 3.05 ± 0.03 |  |
| C.CN(CF)NC(N)=O | -0.28 ± 0.03 | 3.51 ± 0.03 | loss of methane |

**C=C1N=C(Br)CC(S)O1**

| product | reaction energy (eV) | barrier (eV) | kind |
|---|---|---|---|
| CC(=O)/N=C(/Br)CC=S | -0.10 ± 0.03 | 1.32 ± 0.03 |  |
| C=C(O)/N=C(/Br)CC=S | 0.65 ± 0.03 | 1.98 ± 0.03 |  |
| C=C1N[C@@]2(Br)C[C@@H](O1)S2 | 0.49 ± 0.03 | 2.22 ± 0.03 |  |
| CC1=NC(Br)=CC(S)O1 | -0.31 ± 0.03 | 2.76 ± 0.03 | [1,5] hydrogen shift |
| C=C(/N=C(\C)Br)OC=S | 0.70 ± 0.03 | 3.63 ± 0.03 |  |

**CC1=CC(O)C(C)=C1S**

| product | reaction energy (eV) | barrier (eV) | kind |
|---|---|---|---|
| CC1=C(S)C(C)C(O)=C1 | -0.19 ± 0.03 | 1.36 ± 0.03 | [1,5] hydrogen shift |
| CC1=C(S)C(C)=C(O)C1 | -0.19 ± 0.03 | 1.43 ± 0.03 | [1,5] hydrogen shift |
| CC1=C(S)C(C)(O)C=C1 | -0.08 ± 0.03 | 2.01 ± 0.03 | [1,5] shift of a group |
| CC1=C(S)[C@@H](C)[C@@H]2O[C@H]12 | 0.58 ± 0.03 | 2.87 ± 0.03 |  |
| C=C1C(S)=C(C)CC1O | -0.03 ± 0.03 | 3.14 ± 0.03 | [1,5] hydrogen shift |

**C=CC(C)(P)PC**

| product | reaction energy (eV) | barrier (eV) | kind |
|---|---|---|---|
| C/C=C(/C)P.C=P | 1.16 ± 0.02 | 2.00 ± 0.02 |  |
| C/C=C(\C)P.C=P | 1.18 ± 0.02 | 2.04 ± 0.02 |  |
| C=C/C(C)=P/C.P | 0.80 ± 0.02 | 2.36 ± 0.09 |  |
| CP1CCC1(C)P | -0.31 ± 0.02 | 2.56 ± 0.09 |  |
| CPC/C=C(\C)P | -0.12 ± 0.02 | 2.73 ± 0.09 | [1,3] shift of a group |